Easiest reactions found, calculated (gas phase, no zero-point energy; reactants and products apart; machine-learned potential)

From C#CC(C)(F)Br.C[C@@H](Br)[C@@H](O)S
  C[C@@H](Br)[C@H](S)O/C=C/[C@@](C)(F)Br   ΔE -34 ± 1 kcal/mol   activation energy 47 ± 1 kcal/mol
  C=C(S[C@H](O)[C@@H](C)Br)[C@@](C)(F)Br   ΔE -38 ± 1 kcal/mol   activation energy 53 ± 1 kcal/mol
From O=C1CNN2CC2O1
  C=C[N-][NH+]=C.O=C=O   ΔE -7 ± 1 kcal/mol   activation energy 34 ± 1 kcal/mol
  CC1N=[NH+]C=C([O-])O1   ΔE -18 ± 1 kcal/mol   activation energy 39 ± 1 kcal/mol
  CC1=NNCC(=O)O1   ΔE -36 ± 1 kcal/mol   activation energy 49 ± 2 kcal/mol
  C=C1NNCC(=O)O1   ΔE -18 ± 1 kcal/mol   activation energy 55 ± 1 kcal/mol
  [O-]C1=CN[NH+]2CC2O1   ΔE 52 ± 1 kcal/mol   activation energy 73 ± 1 kcal/mol
  O[C@@]12CN1N1C[C@H]1O2   ΔE 30 ± 1 kcal/mol   activation energy 79 ± 1 kcal/mol
  O=CCNN1CC1=O   ΔE 22 ± 1 kcal/mol   activation energy 99 ± 1 kcal/mol
From C=C=Cc1ccc(OC)cc1.[CH2-][N+](C)=O
  C=C1CN(C)OC1c1ccc(OC)cc1   ΔE -41 ± 1 kcal/mol   activation energy 10 ± 1 kcal/mol
  C=C1ON(C)CC1c1ccc(OC)cc1   ΔE -46 ± 1 kcal/mol   activation energy 12 ± 1 kcal/mol
  C=C=C[C@@]12C=CC(OC)=C[C@@H]1ON(C)C2   ΔE 2 ± 1 kcal/mol   activation energy 26 ± 1 kcal/mol
From C/C(C=O)=C1/CN1
  CC1=COCC1=N   ΔE -28 ± 1 kcal/mol   activation energy 29 ± 1 kcal/mol
  CC1(C=O)CC1=N   ΔE -3 ± 1 kcal/mol   activation energy 39 ± 2 kcal/mol
  C[C@@]1(C=O)[C@@H]2CN21   ΔE 13 ± 1 kcal/mol   activation energy 69 ± 1 kcal/mol